Calculated reaction energies (gas phase, no zero-point energy; reactants and products apart; ±0.9 kcal/mol)

**NCC1=CN1N.[O-]C(F)=C=[NH+]P**
- NC[C@H]1[C@H](C(=O)F)N1N.[C-]#[N+]P: reaction energy -71 kcal/mol